Computed barriers and reaction energies (electronic energies, gas phase; closed-shell steps only; from a machine-learned potential, ±0.7 kcal/mol)

Fc1ccc(C#C[CH3:1])[cH:2]c1 → FC1=C[CH2:2]C(=C=C=[CH2:1])C=C1 ([1,5] hydrogen shift): broken C1–H3; formed C2–H3; barrier 84.8 kcal/mol, reaction energy 41.0 kcal/mol